Isomers, calculated energies in kJ/mol (gas phase, electronic energies; best shapes found; ±3 kJ/mol)

CC(C)CC(=O)OCCCl < C[C@H]1C[C@](O)(OCCCl)C1 < CC(C)/C=C(\O)OCCCl
0, 121, 123

---

C=CN/C(F)=N\C#N < C/C=N/C(F)=N\C#N < C=C/N=C(/F)N=C=N
0, 5, 44